[4+2] cycloaddition, calculated barrier and reaction energy (gas phase, no zero-point energy; relative to separate molecules; ±0.04 eV)

barrier, reaction energy in eV
- C#C/N=N/CC.Sc1ccco1 → CCN1N=C=C[C@@H]2C=CO[C@@]21S: 1.36, -0.39
- C/N=N/C1=CC1.CP1C=NC1Cl → CN1N=C2C[C@@H]2[C@@H]2N1[C@@H](Cl)P2C: 0.76, -1.44
- C=CCC(N)P.Cc1ncoc1Cl → CC1=N[C@@H]2C[C@@H](C[C@H](N)P)[C@@]1(Cl)O2: 0.95, -0.93
- C=CC#CN=N.CC1=NOSC1 → CC12CC=C=C(N=N)N1OSC2: 1.32, -0.35
- C=CC(=N)Cl.C=CC1(P)CO1 → P[C@@]1([C@@H]2CC=C(Cl)NC2)CO1: 1.17, -1.39
- C=C(F)N=C=O.CCC1(C)C=N1 → CC[C@@]1(C)[C@H]2CC(F)=NC(=O)N21: 0.83, -2.09
- C=NC1=CC1C.N#CSCS → C[C@@H]1C2=NCN=C(SCS)[C@@H]21: 0.75, -1.67
- C=CC(=N)Cl.C=CC1(P)CO1 → P[C@@]1([C@H]2CCC=C(Cl)N2)CO1: 1.00, -1.48
- Clc1coc(Cl)n1.Cn1c(N)coc1=N → CN1C(=N)O[C@@H]2[C@H]3O[C@](Cl)(N=C3Cl)[C@@]21N: 0.94, -0.93
- NP(F)C=C=O.O=NC=C1CC1 → NP(F)C1ON=CC2(CC2)C1=O: 1.11, -2.46